Computed reactions and barriers (gas phase, electronic energies; reactants and products apart; closed-shell steps only; from a machine-learned potential)

C[BH:3]C.NCC1CC[CH:1]=[CH:2]1 → C[B:3](C)[C@@H:1]1CC[C@H](CN)[CH2:2]1 (addition): broken B3–H4; formed C1–B3, C2–H4; Ea = 0.21 ± 0.03 eV, ΔE = -1.27 ± 0.03 eV

C[BH:4]C.NC[CH:3]1CC[CH:1]=[CH:2]1 → C[B:4](C)[C@@H:1]1CC[C@@H:3](CN)[CH2:2]1 (two become one): broken C3–H5, B4–H6; formed C1–B4, C2–H5, C3–H6; Ea = 2.20 ± 0.03 eV, ΔE = -1.27 ± 0.03 eV

C[BH:4]C.NCC1C[CH2:3][CH:1]=[CH:2]1 → C[B:4](C)[C@H:2]1[C@@H](CN)C[CH2:3][CH2:1]1 (two become one): broken C3–H5, B4–H6; formed C1–H5, C2–B4, C3–H6; Ea = 2.63 ± 0.03 eV, ΔE = -1.25 ± 0.03 eV

C[CH2:1][O:2][C:3](F)(Cl)/C=[N:4]\N → C[CH:1]=[O:2].N[NH:4]/C=[C:3](\F)Cl (loss of acetaldehyde): broken C1–H5, O2–C3; formed N4–H5; Ea = 3.00 ± 0.03 eV, ΔE = 1.10 ± 0.03 eV

C[CH2:1][O:2][C:3](F)(Cl)/C=[N:4]\N → C[CH:1]=[O:2].N[NH:4]/C=[C:3](/F)Cl (loss of acetaldehyde): broken C1–H5, O2–C3; formed N4–H5; Ea = 3.16 ± 0.03 eV, ΔE = 1.10 ± 0.03 eV

F[B:3](F)[F:4].OCC1CC[CH:1]=[CH:2]1 → OC[C@H]1CC[C@H:1]([F:4])[C@@H:2]1[B:3](F)F (two become one): broken B3–F4; formed C1–F4, C2–B3; Ea = 1.38 ± 0.03 eV, ΔE = 0.73 ± 0.03 eV

F[B:4](F)[F:5].OC[CH:3]1CC[CH:1]=[CH:2]1 → OC[C@:3]1([F:5])CC[C@@H:1]([B:4](F)F)[CH2:2]1 (two become one): broken C3–H6, B4–F5; formed C1–B4, C2–H6, C3–F5; Ea = 2.06 ± 0.04 eV, ΔE = 0.63 ± 0.03 eV

FC(F)(F)C1CC[CH:1]=[CH:2]1.[O+](=[O:3])[O-:4] → FC(F)(F)[C@@H]1CC[C@@H:1]2[C@H:2]1[O:3]O[O:4]2 ([3+2] cycloaddition): formed C1–O4, C2–O3; Ea = 0.02 ± 0.05 eV, ΔE = -2.53 ± 0.05 eV

FC(F)(F)C1CC[CH:1]=[CH:2]1.[O+](=[O:3])[O-:4] → FC(F)(F)[C@@H]1CC[C@H:1]2[C@@H:2]1[O:4]O[O:3]2 ([3+2] cycloaddition): formed C1–O3, C2–O4; Ea = 0.14 ± 0.05 eV, ΔE = -2.44 ± 0.05 eV

COC1C[CH2:2]C=[CH:1]1.[CH:3]#[N:4] → CO[C@@H]1C[CH:2]=C[C@H:1]1[CH:3]=[NH:4] (addition): broken C2–H5; formed C1–C3, H5–N4; Ea = 1.58 ± 0.03 eV, ΔE = -0.41 ± 0.03 eV

COC1C[CH2:2]C=[CH:1]1.[CH:3]#[N:4] → CO[C@H]1C[CH:2]=C[C@H:1]1[CH:3]=[NH:4] (addition): broken C2–H5; formed C1–C3, H5–N4; Ea = 1.66 ± 0.03 eV, ΔE = -0.39 ± 0.03 eV

CO[CH:2]1C=[CH:1]CC1.[CH:3]#[N:4] → CO[C:2]1=C[CH:1]([CH:3]=[NH:4])CC1 (addition): broken C2–H5; formed C1–C3, H5–N4; Ea = 1.72 ± 0.03 eV, ΔE = -0.67 ± 0.03 eV

CO[CH:2]1C=[CH:1]CC1.[CH:3]#[N:4] → CO[C:2]1=C[CH:1]([N:4]=[CH2:3])CC1 (addition): broken C2–H5; formed C1–N4, H5–C3; Ea = 1.81 ± 0.03 eV, ΔE = -0.38 ± 0.03 eV

COC1CC[CH:1]=[CH:2]1.[CH:3]#[N:4] → CO[C@H]1CC[C@@H:1]2[C@H:2]1[CH:3]=[N:4]2 ([2+2] cycloaddition): formed C1–N4, C2–C3; Ea = 2.86 ± 0.09 eV, ΔE = -0.08 ± 0.03 eV

COC1CCC=[CH:1]1.[CH:2]#[N:3] → COC1CCC=[C:1]1[CH:2]=[NH:3] (addition): broken C1–H4; formed C1–C2, H4–N3; Ea = 3.96 ± 0.03 eV, ΔE = -0.61 ± 0.03 eV

CC(=O)CC1CC[CH:1]=[CH:2]1.[O+](=[O:3])[O-:4] → CC(=O)C[C@@H]1CC[C@H:1]2[C@@H:2]1[O:3]O[O:4]2 ([3+2] cycloaddition): formed C1–O4, C2–O3; Ea = 0.08 ± 0.02 eV, ΔE = -2.69 ± 0.02 eV